Easiest reactions found, calculated (gas phase, electronic energies; reactants and products apart; closed-shell steps only)

reaction, reaction energy, barrier (kJ/mol)
CON(CCF)CN=O -> C=NO.CO/N=C/CF | -23 ± 3 | 179 ± 3
CON(CCF)CN=O -> CO.O=N/C=N/CCF | -79 ± 3 | 214 ± 3
CON(CCF)CN=O -> CON(/C=N/O)CCF | -78 ± 3 | 249 ± 3
CON(CCF)CN=O -> CO.O=NC/N=C\CF | -58 ± 3 | 256 ± 3
NCCCC(=S)CO -> NCCCC1(S)CO1 | 73 ± 2 | 213 ± 2
NCCCC(=S)CO -> C=C(S)CO.C=CN | 111 ± 2 | 232 ± 2
NCCCC(=S)CO -> NCC/C=C(\S)CO | 24 ± 2 | 281 ± 2
NCCCC(=S)CO -> C=CCC(=S)CO.N | 72 ± 2 | 304 ± 2
NCCCC(=S)CO -> C=O.NCCCC=S | 114 ± 2 | 329 ± 9
NCCCC(=S)CO -> CCCN.S=C1CO1 | 162 ± 2 | 404 ± 2
NCCCC(=S)CO -> C=N.CCC(=S)CO | 98 ± 2 | 476 ± 3
C=CC(C)N(N)[SiH2]C -> C/C=C\C.C[SiH2]N=N | 101 ± 2 | 230 ± 3
C=CC(C)N(N)[SiH2]C -> C[C@H]1CC[Si@H](C)N1N | -107 ± 2 | 251 ± 2
C=CC(C)N(N)[SiH2]C -> C/C=C/C.C/[SiH]=N/N | 153 ± 2 | 268 ± 2
C=CC(C)N(N)[SiH2]C -> C=[C-]C(C)[NH+](N)[SiH2]C | 298 ± 2 | 308 ± 2
C=NOC(F)=S -> C#N.O=C(F)S | -174 ± 2 | 85 ± 2
C=NOC(F)=S -> FC12ON1CS2 | 79 ± 2 | 203 ± 2
C=C1SC(Cl)(Cl)SN(O)C1=O -> C=C([S+]=C(Cl)Cl)C(=O)N(O)[S-] | 181 ± 9 | 186 ± 9
CCOC(N)O.N=C1CNN1 -> CCO[C@H](O)N[C@@]1(N)CNN1 | -51 ± 3 | 205 ± 3
C/C(=C(\N)C(C)C)N(C)C -> C=C(C(=N)C(C)C)N(C)C.[H][H] | 110 ± 3 | 271 ± 3
C/C(=C(\N)C(C)C)N(C)C -> CC(C)C(=N)C(C)N(C)C | -21 ± 3 | 279 ± 3
C/C(=C(\N)C(C)C)N(C)C -> C/C(=C(\[NH3+])[C-](C)C)N(C)C | 298 ± 3 | 336 ± 3
C=CPCC1(C)C/C1=N\C -> C=CPCC(=C)C.[C-]#[N+]C | 14 ± 3 | 159 ± 3
C=CPCC1(C)C/C1=N\C -> C=CPCC(=C)C(=C)NC | -73 ± 3 | 207 ± 9
C=CPCC1(C)C/C1=N\C -> C=CPC/C(C)=C(/C)N=C | -81 ± 3 | 217 ± 9
C=CPCC1(C)C/C1=N\C -> C/N=C1\CC1(C)CP1CC1 | -19 ± 3 | 225 ± 9
C=CPCC1(C)C/C1=N\C -> C/C=P/CC1(C)C/C1=N\C | -10 ± 3 | 253 ± 3
C=CPCC1(C)C/C1=N\C -> C=CPC/C(C)=C(\C)N=C | -79 ± 3 | 277 ± 9